Isomers, calculated energies in kcal/mol (gas phase, no zero-point energy; best shapes found; machine-learned potential, ±0.6 kcal/mol)

isomer,energy
CCC/C(=N\N)C(C)=O,0.0
C=C(O)/C(CCC)=N/N,9.1
CCC/C([NH+]=N)=C(/C)[O-],17.3
CCC[C]N(N)C(C)=O,39.0